Isomers by computed energy, kcal/mol (gas phase, electronic energies; best shapes found; ±0.4 kcal/mol)

C/C=C/[Si](C)=O  0.0
C/C=C/[SiH]1CO1  28.4
C=C/C=[SiH]/OC  37.1
C=C/C=[SiH]\OC  37.1
C/C=C/[SiH2]C=O  39.2
CC/C=[SiH]\C=O  58.8
CC=C=[SiH]CO  73.0

C/C=C(C)/C(=C\C=N)N(N)N  0.0
C=C/C(C)=C(/C=C\N)N(N)N  2.0
C=C/C(C)=C(\C=C\N)N(N)N  4.9
C=C[C@]1(C)C(N(N)N)=C[C@@H]1N  12.4